Substitution at carbon, calculated (gas phase, no zero-point energy; relative to the pair in contact; products in contact; closed-shell steps only; machine-learned potential, ±0.7 kcal/mol)

barrier, reaction energy in kcal/mol
COS(=O)(=O)OC[SiH3].C[S-] → CSC.O=S(=O)([O-])OC[SiH3]: 3, -51
COS(=O)(=O)OCC(=O)O.[N-]=[N+]=[N-] → CN=[N+]=[N-].O=C(O)COS(=O)(=O)[O-]: 8, -32
CC(=O)[O-].COS(=O)(=O)OC → COC(C)=O.COS(=O)(=O)[O-]: 9, -27
COS(=O)(=O)OCc1cccs1.[OH-] → CO.O=S(=O)([O-])OCc1cccs1: 10, -53
COS(=O)(=O)OC.[Br-] → CBr.COS(=O)(=O)[O-]: 10, -11
COS(=O)(=O)OC.O=N[O-] → CON=O.COS(=O)(=O)[O-]: 10, -22
COS(=O)(=O)OC.[C-]#N → CC#N.COS(=O)(=O)[O-]: 10, -52
COS(=O)(=O)OC.[OH-] → CO.COS(=O)(=O)[O-]: 11, -56
COS(=O)(=O)OC.O=P([O-])(O)O → COP(=O)(O)O.COS(=O)(=O)[O-]: 18, -7
C=[N+]([O-])[O-].CO/C=C/CCl → C=[N+]([O-])OC/C=C/OC.[Cl-]: 22, -10
C=[N+]([O-])[O-].CSCN=C=S → C[S-].O=[N+]([O-])CCN=C=S: 34, +1
C=[N+]([O-])[O-].CCc1ccco1 → CCC[N+](=O)[O-].[c-]1ccco1: 70, +31